Loss of hydrogen bromide, calculated barrier and reaction energy (gas phase, electronic energies; products apart; closed-shell steps only; from a machine-learned potential, ±3 kJ/mol)

barrier, reaction energy in kJ/mol
- CC(=O)CC(O)(Br)C#N → Br.CC(=O)/C=C(/O)C#N: 205, +73
- N#CC(O)(CO)CBr → Br.N#CC(=O)CCO: 265, +53
- N#CC(O)(Br)CCCO → Br.N#C/C(O)=C/CCO: 187, +64
- C=CC(=O)CBr → Br.O=C1C=CC1: 371, +97
- C[C@@H]1C[C@@](C)(Br)[C@H](Cl)[C@@H]1F → Br.CC1=C(Cl)[C@H](F)[C@H](C)C1: 185, +64
- CS/C=C(/C)Br → Br.C=C=CSC: 279, +139
- N#CC(O)CBr → Br.CC(=O)C#N: 266, +33
- CON1CC1C(=O)Br → Br.CON1CC1=C=O: 192, +186
- C[C@]1(Br)CCC[C@@]1(C)O → Br.CC1=CCCC1(C)O: 202, +84
- N#CC(O)(Br)C[N+](=O)[O-] → Br.N#CC1(O)C=[N+]([O-])O1: 249, +155
- CC(C)(C)CC(O)(Br)C#N → Br.CC(C)(C)CC(=O)C#N: 139, +30
- N#CC(O)(Br)C[SiH3] → Br.N#CC(=O)C[SiH3]: 118, +31